Computed reactions and their energies (gas phase, no zero-point energy; products apart; ±2 kJ/mol)

OC1=C(F)[CH:1]([O:2]S)[CH2:3]N1>>Oc1[nH][cH:3][cH:1]c1F.S[OH:2]
broken C1–O2, C3–H4; formed O2–H4
ΔE -7 kJ/mol

FC1=C([OH:1])[NH:2]CC1OS>>FC1=C([O-:1])[NH2+:2]CC1OS
broken O1–H3; formed N2–H3
ΔE +45 kJ/mol

OC1=C(F)[CH:1](OS)[CH2:2]N1>>O[C-]([NH+]=[CH2:2])/C(F)=[CH:1]/OS
broken C1–C2
ΔE +182 kJ/mol

FC1=C([OH:1])[NH:2]CC1OS>>FC1=C([OH2+:1])[N-:2]CC1OS
broken N2–H3; formed O1–H3
ΔE +318 kJ/mol


C1SCC(=[O:1])[NH:2]S1>>C1SCC([OH:1])=[N:2]S1
broken N2–H3; formed O1–H3
ΔE +31 kJ/mol

O=C1C[S:1][CH2:2][S:3]N1>>O=C1C[S+:1]([CH2-:2])[S:3]N1
broken C2–S3; formed S1–S3
ΔE +157 kJ/mol

C1S[CH2:2][S:3][NH:4]C1=[O:1]>>C(S[CH:2]=[S:3])C([OH:1])=[NH:4]
broken C2–H5, S3–N4; formed O1–H5
ΔE +27 kJ/mol

C1SNC(=[O:1])[CH2:2]S1>>C1SNC([OH:1])=[CH:2]S1
broken C2–H3; formed O1–H3
ΔE +83 kJ/mol

O=C1CS[CH2:1][S:2][NH:3]1>>[O-]C(C/[S+]=[CH:1]\[SH:2])=[NH:3]
broken C1–H4, S2–N3; formed S2–H4
ΔE +223 kJ/mol

O=C1CS[CH2:1][S:2][NH:3]1>>O=C(CS[CH:1]=[S:2])[NH2:3]
broken C1–H4, S2–N3; formed N3–H4
ΔE -28 kJ/mol